Computed reactant, transition state and product (gas phase, no zero-point energy; ±0.02 eV)

CC1CC(S)=C(S)O1 → CC(O)CC(S)=C=S

Reactant (Å):
C 0.001 -1.919 -0.452
C 0.140 -0.925 0.677
C 1.185 0.166 0.394
C 0.307 1.307 -0.052
S 0.831 2.873 -0.612
C -0.963 1.001 0.256
S -2.386 1.990 0.080
O -1.134 -0.222 0.822
H 0.920 -2.497 -0.557
H -0.823 -2.601 -0.263
H -0.185 -1.392 -1.389
H 0.305 -1.428 1.626
H 1.765 0.437 1.278
H 1.882 -0.154 -0.381
H 1.285 2.501 -1.817
H -3.222 0.967 0.296

Transition state (Å), 1.90 eV above it:
C -0.298 -1.639 -0.640
C 0.023 -0.902 0.636
C 1.143 0.137 0.494
C 0.395 1.371 0.040
S 1.118 2.803 -0.644
C -0.910 1.244 0.301
S -2.509 1.749 0.013
O -1.112 -0.027 1.007
H 0.541 -2.281 -0.905
H -1.181 -2.261 -0.519
H -0.468 -0.931 -1.452
H 0.159 -1.572 1.479
H 1.671 0.298 1.435
H 1.872 -0.189 -0.250
H 1.674 2.214 -1.712
H -2.211 0.091 0.623

Product (Å), at 0.71 eV:
C -0.496 -1.449 -0.701
C -0.021 -0.965 0.657
C 0.937 0.210 0.580
C 0.397 1.445 -0.097
S 1.529 2.678 -0.687
C -0.866 1.795 -0.212
S -2.342 2.254 -0.391
O -1.106 -0.549 1.478
H 0.354 -1.739 -1.319
H -1.140 -2.323 -0.589
H -1.055 -0.671 -1.217
H 0.519 -1.780 1.154
H 1.256 0.472 1.591
H 1.831 -0.103 0.036
H 1.911 2.041 -1.806
H -1.797 -1.213 1.429

Bond lengths, start to saddle to product (Å; atoms in order): C6–O8 1.36, 1.47, 2.90; S7–H16 1.34, 1.79, 3.95; O8–H16 2.46, 1.17, 0.96


C[C@]1(O)NCCO[C@@H]1N → CC(=O)C(N)OCCN

Reactant (Å):
C -0.748 1.965 0.577
C 0.155 0.778 0.302
O 1.468 1.059 0.774
N 0.205 0.530 -1.128
C 0.461 -0.857 -1.521
C 1.259 -1.546 -0.438
O 0.557 -1.589 0.795
C -0.269 -0.465 1.096
N -1.672 -0.727 0.896
H -1.771 1.769 0.268
H -0.743 2.184 1.642
H -0.359 2.833 0.043
H 1.872 1.607 0.096
H -0.606 0.912 -1.588
H 1.027 -0.872 -2.453
H -0.464 -1.421 -1.689
H 1.445 -2.580 -0.717
H 2.214 -1.036 -0.303
H -0.115 -0.263 2.154
H -1.942 -1.525 1.454
H -1.850 -0.977 -0.069

Transition state (Å), 1.71 eV above it:
C -0.855 1.944 0.631
C 0.158 0.826 0.455
O 1.439 1.184 0.720
N 0.378 0.600 -1.084
C 0.575 -0.800 -1.489
C 1.316 -1.515 -0.378
O 0.552 -1.597 0.808
C -0.274 -0.478 1.140
N -1.676 -0.763 0.944
H -1.845 1.693 0.259
H -0.935 2.162 1.695
H -0.465 2.834 0.137
H 1.367 1.106 -0.671
H -0.249 1.116 -1.691
H 1.157 -0.823 -2.410
H -0.385 -1.283 -1.676
H 1.516 -2.540 -0.683
H 2.262 -1.004 -0.183
H -0.120 -0.309 2.206
H -1.927 -1.577 1.489
H -1.864 -0.996 -0.023

Product (Å), at 0.22 eV:
C -0.536 2.155 1.334
C 0.389 0.987 1.139
O 1.576 1.132 0.946
N -0.071 0.214 -1.748
C 0.403 -1.170 -1.659
C 1.261 -1.395 -0.428
O 0.590 -1.467 0.823
C -0.234 -0.408 1.272
N -1.582 -0.399 0.770
H -1.193 2.238 0.469
H -1.179 1.997 2.198
H 0.053 3.061 1.446
H 0.718 0.849 -1.718
H -0.536 0.370 -2.634
H 1.014 -1.461 -2.522
H -0.461 -1.834 -1.631
H 1.732 -2.373 -0.522
H 2.049 -0.642 -0.389
H -0.293 -0.583 2.351
H -2.005 -1.302 0.918
H -1.565 -0.189 -0.221

Bond lengths, start to saddle to product (Å; atoms in order): C2–N4 1.45, 1.57, 3.02; O3–H13 0.96, 1.39, 2.81; N4–H13 2.33, 1.19, 1.01


C/N=C(\C)CC(=O)Cl → CN/C(C)=C\C(=O)Cl ([1,3] hydrogen shift)

Reactant (Å):
C 2.112 -0.998 -0.710
N 1.359 -0.171 0.214
C 0.163 0.171 -0.056
C -0.652 -0.177 -1.270
C -0.528 1.016 0.984
C -1.644 0.286 1.681
O -2.005 -0.829 1.510
Cl -2.445 1.323 2.900
H 3.172 -0.820 -0.545
H 1.915 -2.049 -0.494
H 1.888 -0.814 -1.761
H -1.190 0.703 -1.624
H -0.051 -0.568 -2.083
H -1.396 -0.925 -0.998
H 0.192 1.318 1.744
H -0.957 1.924 0.555

Transition state (Å), 2.04 eV above it:
C 1.947 -1.082 -0.418
N 1.083 -0.090 0.196
C -0.055 0.331 -0.246
C -0.701 0.010 -1.541
C -0.627 1.099 0.887
C -1.468 0.288 1.722
O -1.618 -0.902 1.706
Cl -2.305 1.261 2.996
H 2.976 -0.877 -0.135
H 1.670 -2.071 -0.056
H 1.860 -1.062 -1.503
H -1.230 0.884 -1.916
H 0.002 -0.345 -2.292
H -1.445 -0.767 -1.355
H 0.755 0.580 1.240
H -0.914 2.133 0.759

Product (Å), at -0.46 eV:
C 1.257 -1.671 -0.613
N 0.457 -0.823 0.243
C -0.232 0.262 -0.131
C -0.288 0.605 -1.588
C -0.894 1.062 0.777
C -0.844 0.787 2.172
O -0.285 -0.123 2.737
Cl -1.743 1.983 3.161
H 2.320 -1.470 -0.485
H 1.069 -2.714 -0.367
H 1.000 -1.517 -1.655
H -0.895 1.492 -1.734
H 0.710 0.799 -1.981
H -0.723 -0.211 -2.164
H 0.469 -0.989 1.242
H -1.445 1.918 0.431

Changing bonds at start, saddle and product (Å; atoms numbered as listed): C5–H15 1.09, 1.52, 2.51; N2–H15 2.43, 1.28, 1.01